Computed reactant, transition state and product (gas phase, no zero-point energy; from a machine-learned potential, ±0.7 kcal/mol)

CCOC=C=C=C(Br)NS → CCOC=C=C/C(Br)=[NH+]\[S-] ([1,4] hydrogen shift)

Start (Å)
C 3.23 -1.57 -0.53
C 1.79 -2.00 -0.45
O 1.01 -0.86 -0.08
C -0.31 -1.13 0.08
C -1.20 -0.17 0.27
C -2.07 0.73 0.46
C -2.99 1.65 0.66
Br -4.80 1.15 0.87
N -2.79 3.02 0.81
S -1.24 3.65 0.61
H 3.34 -0.77 -1.25
H 3.57 -1.21 0.44
H 3.85 -2.40 -0.83
H 1.44 -2.37 -1.42
H 1.65 -2.79 0.29
H -0.61 -2.18 0.07
H -3.53 3.58 0.43
H -1.00 3.29 -0.67

Saddle point (Å), 20.8 kcal/mol above the start
C 3.17 -1.84 -0.14
C 1.70 -2.06 -0.37
O 1.05 -0.80 -0.22
C -0.29 -0.84 -0.45
C -1.08 0.18 -0.23
C -1.78 1.26 -0.11
C -2.79 1.82 0.66
Br -4.40 0.94 1.03
N -2.74 3.13 0.90
S -1.36 3.92 0.31
H 3.57 -1.12 -0.85
H 3.35 -1.46 0.87
H 3.71 -2.78 -0.26
H 1.52 -2.44 -1.38
H 1.29 -2.77 0.34
H -0.69 -1.78 -0.84
H -3.60 3.64 1.02
H -1.27 2.58 -0.53

Product (Å), -10.6 kcal/mol from the start
C 2.26 -2.95 0.32
C 1.00 -2.43 -0.31
O 0.97 -1.01 -0.15
C -0.05 -0.41 -0.80
C -0.44 0.82 -0.55
C -0.82 2.07 -0.38
C -1.86 2.47 0.52
Br -2.76 1.20 1.57
N -2.24 3.72 0.65
S -1.68 5.09 -0.15
H 3.13 -2.49 -0.15
H 2.28 -2.71 1.38
H 2.32 -4.03 0.20
H 0.97 -2.67 -1.38
H 0.11 -2.86 0.16
H -0.54 -0.98 -1.58
H -2.98 3.88 1.32
H -0.35 2.89 -0.92

Changing bonds at start, saddle and product (Å; atoms numbered as listed): S10–H18 1.35, 1.58, 2.69; C6–H18 3.00, 1.48, 1.08


C=C=C(CN)SCOCC → CC#CCN.CCOC=S

Start (Å)
C 1.09 -1.58 -1.43
C 0.45 -0.45 -1.58
C -0.17 0.70 -1.69
C 0.34 1.84 -2.54
N 0.97 2.85 -1.68
S -1.65 1.09 -0.80
C -1.71 -0.24 0.39
O -0.69 -0.10 1.34
C -0.58 -1.26 2.15
C 0.55 -1.03 3.13
H 1.84 -1.69 -0.66
H 0.89 -2.43 -2.07
H 1.09 1.45 -3.23
H -0.50 2.22 -3.13
H 1.14 3.69 -2.22
H 0.33 3.10 -0.93
H -1.60 -1.19 -0.15
H -2.70 -0.19 0.84
H -1.52 -1.44 2.68
H -0.38 -2.13 1.51
H 0.68 -1.91 3.76
H 0.34 -0.18 3.76
H 1.48 -0.85 2.59

Saddle point (Å), 39.2 kcal/mol above the start
C 0.26 -1.73 -1.25
C 0.48 -0.61 -2.05
C 0.13 0.60 -2.13
C 0.39 1.85 -2.88
N 1.24 2.75 -2.08
S -1.36 1.04 -0.76
C -1.27 -0.19 0.38
O -0.45 -0.02 1.47
C -0.38 -1.16 2.32
C 0.20 -0.73 3.64
H 1.08 -2.03 -0.60
H -0.26 -2.58 -1.70
H 0.92 1.60 -3.80
H -0.57 2.30 -3.15
H 1.30 3.65 -2.53
H 0.81 2.89 -1.18
H -0.57 -1.22 -0.44
H -2.17 -0.76 0.58
H -1.38 -1.59 2.44
H 0.25 -1.92 1.84
H 0.33 -1.60 4.29
H -0.46 -0.02 4.13
H 1.17 -0.26 3.50

Product (Å), 2.8 kcal/mol from the start
C -0.09 -2.73 -1.26
C 0.23 -1.33 -1.49
C 0.49 -0.16 -1.68
C 0.79 1.25 -1.96
N 1.22 1.95 -0.75
S -2.77 1.83 -0.56
C -2.02 0.68 0.31
O -1.04 0.94 1.17
C -0.47 -0.20 1.84
C 0.81 0.26 2.48
H 0.74 -3.25 -0.78
H -0.30 -3.23 -2.21
H 1.60 1.29 -2.68
H -0.09 1.69 -2.43
H 1.50 2.89 -1.01
H 0.43 2.06 -0.13
H -0.97 -2.84 -0.63
H -2.28 -0.37 0.23
H -1.19 -0.56 2.58
H -0.29 -0.99 1.11
H 1.28 -0.58 3.01
H 0.62 1.05 3.20
H 1.50 0.62 1.72

Changing bonds at start, saddle and product (Å; atoms numbered as listed): C3–S6 1.77, 2.07, 3.98; C7–H17 1.09, 1.49, 3.79; C1–H17 3.00, 1.27, 1.09


C#C/N=C/C(N)CON → C#CN[C@@H]1NOC[C@H]1N

Start (Å)
C 1.23 -0.73 -3.73
C 0.63 -0.75 -2.68
N -0.03 -0.89 -1.51
C -0.43 0.16 -0.90
C -1.17 0.04 0.39
N -1.58 1.36 0.84
C -0.38 -0.77 1.42
O 0.61 -0.01 2.08
N 1.47 0.58 1.08
H 1.75 -0.70 -4.65
H -0.27 1.17 -1.30
H -2.07 -0.54 0.18
H -2.28 1.28 1.58
H -0.79 1.83 1.25
H -1.03 -1.11 2.23
H 0.06 -1.64 0.93
H 2.14 -0.15 0.84
H 1.99 1.26 1.62

Saddle point (Å), 33.7 kcal/mol above the start
C 1.16 -0.40 -3.62
C 0.93 -0.58 -2.44
N 0.70 -0.80 -1.14
C 0.17 0.30 -0.39
C -1.07 0.01 0.46
N -1.72 1.26 0.84
C -0.46 -0.77 1.62
O 0.72 -0.00 1.96
N 1.28 0.26 0.69
H 1.34 -0.28 -4.65
H 0.12 1.26 -0.89
H -1.75 -0.60 -0.13
H -2.63 1.07 1.25
H -1.18 1.74 1.53
H -1.08 -0.78 2.52
H -0.17 -1.77 1.33
H 1.64 -0.64 -0.02
H 1.86 1.09 0.78

Product (Å), -10.5 kcal/mol from the start
C 0.02 -1.18 -3.21
C 0.57 -0.98 -2.15
N 1.11 -0.77 -0.93
C 0.67 0.42 -0.22
C -0.76 0.24 0.30
N -1.31 1.54 0.66
C -0.45 -0.66 1.49
O 0.74 -0.10 2.06
N 1.49 0.54 0.98
H -0.44 -1.36 -4.15
H 0.76 1.33 -0.81
H -1.39 -0.24 -0.44
H -2.31 1.49 0.75
H -0.96 1.82 1.57
H -1.22 -0.64 2.26
H -0.26 -1.69 1.16
H 2.11 -0.89 -0.88
H 1.48 1.52 1.26

Bond lengths, start to saddle to product (Å; atoms in order): N9–H17 1.02, 1.20, 2.42; N3–H17 3.29, 1.47, 1.01; C4–N9 2.78, 1.54, 1.45